Computed activation energies (gas phase, electronic energies; relative to separate molecules; closed-shell steps only)

C1SC12[CH2:4][S:5]2.C[C@H:1]1[O:2][Si@@H:3]1C>>C[CH:1]=[O:2].C[Si@H:3]1[CH2:4][C@]2(CS2)[S:5]1
broken C1-Si3, O2-Si3, C4-S5; formed Si3-C4, Si3-S5
Ea = 1.63 ± 0.03 eV

C1[S:3][C:4]12C[S:5]2.C[C@H:1]1O[Si@@H:2]1C>>C[CH:1]1O[SiH:2](C)[S+:3]2C[C:4]12C[S-:5]
broken C1-Si2, C4-S5; formed C1-C4, Si2-S3
Ea = 1.72 ± 0.03 eV

CCC[O:1][C:2](C)(C)[CH3:3]>>CCC[OH:1].C[C:2](C)=[CH2:3]
broken O1-C2, C3-H4; formed O1-H4
Ea = 2.90 ± 0.01 eV

CC(C)(C)O[CH2:3][CH2:2][CH3:1]>>CC(C)(C)O[CH3:3].[CH2:1]=[CH2:2]
broken C1-H4, C2-C3; formed C3-H4
Ea = 3.77 ± 0.01 eV

CC[CH2:1][O:2][C:3](C)(C)C>>CC[CH:1]=[O:2].C[CH:3](C)C
broken C1-H4, O2-C3; formed C3-H4
Ea = 3.85 ± 0.09 eV

NO[CH:2](C=C=[CH2:1])[Br:3]>>NO/[CH:2]=C\C#[CH:1].[BrH:3]
broken C1-H4, C2-Br3; formed Br3-H4
Ea = 1.49 ± 0.02 eV

C=[C:1]=C[CH:2](Br)[O:3][NH2:4]>>C=[CH:1]/C=[CH:2]\Br.[O:3]=[NH:4]
broken C2-O3, N4-H5; formed C1-H5
Ea = 2.28 ± 0.02 eV

N[O:3][CH:2](Br)C=C=[CH2:1]>>Br/[CH:2]=C/C#[CH:1].N[OH:3]
broken C1-H4, C2-O3; formed O3-H4
Ea = 3.26 ± 0.02 eV

C[C@](F)(Cl)[C@@:1](C)([NH2:2])[O:3]N>>CC(F)(Cl)[C:1](C)=[NH:2].N[OH:3]
broken C1-O3, N2-H4; formed O3-H4
Ea = 2.25 ± 0.03 eV

C=[C:1]1C(C)=N[CH2:2]1>>C=[C:1]=C(C)N=[CH2:2]
broken C1-C2
Ea = 1.82 ± 0.02 eV

C=C1C[N:1]=C1[CH3:2]>>C=C1C[NH:1]C1=[CH2:2]
broken C2-H3; formed N1-H3
Ea = 3.35 ± 0.02 eV

C[C:4]1=N[CH2:3][C:2]1=[CH2:1]>>C[C@@:4]12N=[CH:3][C@@H:2]1[CH2:1]2
broken C3-H5; formed C1-C4, C2-H5
Ea = 3.54 ± 0.09 eV

C1[C:2](=[CH2:1])C([CH3:4])=[N:3]1>>C1[C:2]2([CH3:1])C(=[CH2:4])[N:3]12
broken C4-H5; formed C1-H5, C2-N3
Ea = 3.88 ± 0.02 eV

CC1=N[CH2:2]C1=[CH2:1]>>CC1=N[CH:2]=C1[CH3:1]
broken C2-H3; formed C1-H3
Ea = 4.02 ± 0.02 eV

COC1=N[B:1](C)[C@@H:2]2C[C@H:3]1[CH2:4]2>>CO/C(N=[B:1]C)=[CH:3]/C[CH:2]=[CH2:4]
broken B1-C2, C3-C4
Ea = 2.28 ± 0.09 eV

Oc1n[c:2](O)o[c:3]1F.[O-]B1COC1=[SH+:1]>>[O-]B1CO/C1=[S+:1]\[C@@:3]1(F)O[C@H:2](O)N=C1O
broken S1-H4; formed S1-C3, H4-C2
Ea = 1.32 ± 0.04 eV

CC/C=[N:1]/[CH2:2][O:3][CH2:4][OH:5]>>CCC=[NH:1].[CH2:2]=[O:3].[CH2:4]=[O:5]
broken N1-C2, O3-C4, O5-H6; formed N1-H6
Ea = 1.72 ± 0.02 eV

CC/[CH:1]=N/[CH2:2][O:3][CH2:4]O>>CC[CH2:1]N=[CH2:2].O[CH:4]=[O:3]
broken C2-O3, C4-H5; formed C1-H5
Ea = 1.88 ± 0.02 eV

CC/C=N/C[O:1][CH2:2][OH:3]>>CC/C=N/C[OH:1].[CH2:2]=[O:3]
broken O1-C2, O3-H4; formed O1-H4
Ea = 2.20 ± 0.02 eV

C[CH2:1]/C=[N:2]/COCO>>C/[CH:1]=C/[NH:2]COCO
broken C1-H3; formed N2-H3
Ea = 3.23 ± 0.02 eV

C[CH2:1]/C=N/[CH2:2][O:3]CO>>C/[CH:1]=C/N=[CH2:2].OC[OH:3]
broken C1-H4, C2-O3; formed O3-H4
Ea = 3.40 ± 0.02 eV